Loss of methane: 6 computed examples (gas phase, no zero-point energy; products apart; closed-shell steps only; machine-learned potential)

barrier, reaction energy in kcal/mol
CC#C/C(CC)=C(/O)CO → C.C=C(C#CC)C(=O)CO: 66.8 ± 0.4, 11.0 ± 0.4
CC1(F)N=CCOC1=N → C.N=c1occnc1F: 71.4 ± 0.6, 12.0 ± 0.6
CC/C(C)=C(\CC)C(C)(C)Cl → C.C=C(CC)/C(CC)=C(\C)Cl: 79.8 ± 0.8, 14.9 ± 0.8
CN/C=C(\N)C(C)O → C.CN/C=C(\N)C=O: 85.5 ± 0.6, 1.8 ± 0.6
CNSC(C)(C)C(C)S → C.CNSC(C)(C)C=S: 88.9 ± 2.1, 17.6 ± 0.6
C[C@@H]1CCC[C@]1(C)O → C.CC1(O)C=CCC1: 92.7 ± 2.0, 19.5 ± 0.3